[1,3] hydrogen shift: 6 computed examples (electronic energies, gas phase; closed-shell steps only; machine-learned potential, ±3 kJ/mol)

(barrier, reaction energy; kJ/mol)
- C[C@@H]1COC(=O)[C@@]1(N)S → C[C@@H]1COC(=O)[C@@]1([NH3+])[S-]: 150, 79
- C=C(O)N(C)C(S)CC → C=C([O-])[NH+](C)C(S)CC: 152, 72
- C=C(C)/C(CC=S)=N/CC → C=C(C)C(/C=C/S)=N/CC: 247, 0
- CC1=C2PCOC1=CCC2F → C[C@@H]1C2=CC[C@@H](F)C1=PCO2: 129, -90
- BCN1OCNC1=N → BCN1OCN=C1N: 227, -16
- C[SiH2]C(=O)C(C)=C=CO → C[SiH2]C(=O)/C(C)=C/C=O: 204, -87